Isomers by computed energy, kJ/mol (gas phase, electronic energies; best shapes found)

O=NC(O)CO < O=NOCCO < ON1OCCO1
0, 39 ± 2, 176 ± 2

---

CC(C)(C)C#[O+] < CC(C)CC#[O+] < C=C[O+]=C(C)C < CC1=[O+]C1(C)C
0, 16 ± 1, 62 ± 1, 101 ± 1

---

BOCC(N)=O < [BH3-]/[O+]=C/C(N)=O < [BH3-]/[O+]=C/C(=N)O
0, 190 ± 2, 243 ± 2

---

O=C=N/N=C/C(=O)CS < O=C=N/N=C/C1(O)CS1 < O=C=NN=C=C(O)CS
0, 27 ± 3, 120 ± 3

---

C=C1C=C(C)N(C)C1 < C=C1[CH-][N+](C)=C(C)C1 < C/N=C(\C)C=C1CC1
0, 122 ± 2, 125 ± 2

---

C=C(CC)C(=O)NS < CCC1CN(S)C1=O < C=C(CC)/C(O)=[NH+]/[S-] < C=C(CC)/C(O)=N\S < C/C=C1/CC1(O)NS
0, 12 ± 2, 19 ± 2, 40 ± 2, 183 ± 2

---

C=CC(CO)C(C)C < C=CC(CC)COC < COC[C@@H]1[C@@H](C)[C@H]1C
0, 46 ± 1, 66 ± 1

---

CCCC(C)=C=C(C)C=O < CC#CC(C)(C=O)CCC < C/C=C1/[C@H](CC)[C@@]1(C)C=O
0, 26 ± 2, 31 ± 2

---

C/C([SiH3])=C\C(=O)CN < C=C([SiH3])/C=C(\O)CN < NCC1(O)C=C([SiH3])C1
0, 19 ± 2, 74 ± 2

---

C=C1CC(C)(O)C(OC)=N1 < C#CCC(C)(O)C(=N)OC < C=C=CN/C(OC)=C(/C)O
0, 116 ± 3, 207 ± 3